Lowest calculated barriers found (electronic energies, gas phase; products apart; closed-shell steps only; from a machine-learned potential)

reaction, barrier, reaction energy (kcal/mol)
C=C(C)[Si](C)(C)C>>CC1(C)C[Si]1(C)C  79.5 ± 2.1  +19.6 ± 0.5
C=C(C)[Si](C)(C)C>>C=CC.C=[Si](C)C  90.1 ± 0.5  +53.3 ± 0.5
C=C(C)[Si](C)(C)C>>C.C=C(C)[Si](=C)C  92.8 ± 0.5  +51.9 ± 0.5